Lowest calculated barriers found (gas phase, electronic energies)

{
  "reactant": "C=C1[SiH2]NCN=C1C(C)C",
  "reactions_kcal_mol": [
    {
      "product": "CC1=C(C(C)C)N=CN[SiH2]1",
      "reaction_energy": -17,
      "barrier": 52,
      "error": 1,
      "type": "[1,5] hydrogen shift"
    },
    {
      "product": "C=C/C(=N\\C[NH+]=[SiH-])C(C)C",
      "reaction_energy": 31,
      "barrier": 78,
      "error": 2
    },
    {
      "product": "C[C@@H]1CC[C@@H]2[SiH2]NCN=C12",
      "reaction_energy": -17,
      "barrier": 91,
      "error": 1
    }
  ]
}